Easiest reactions found, calculated (gas phase, no zero-point energy; products apart)

C=CC(/N=C/C)C(=C)O
→ C=C[C@@H]1N[C@H](C)OC1=C: reaction energy -7.3 ± 0.6 kcal/mol; barrier 38.4 ± 0.6 kcal/mol
→ C=C(O)/C=C/C.CC#N: reaction energy -5.4 ± 0.6 kcal/mol; barrier 44.3 ± 0.6 kcal/mol
→ C/C=C/N=C/C.C=C=O: reaction energy 12.6 ± 0.6 kcal/mol; barrier 45.2 ± 0.6 kcal/mol
→ C=CN1[C@@H](C)[C@@H]1C(=C)O: reaction energy 12.7 ± 0.6 kcal/mol; barrier 54.1 ± 0.6 kcal/mol
→ C#C.C=C(O)/C=N/CC: reaction energy 35.4 ± 0.6 kcal/mol; barrier 65.4 ± 0.6 kcal/mol
→ C/C=N/C1=CCCC1O: reaction energy -16.3 ± 0.6 kcal/mol; barrier 71.2 ± 0.7 kcal/mol
→ C=C[C@@H]1N2[C@H](C)C[C@@]12O: reaction energy 16.7 ± 0.6 kcal/mol; barrier 74.9 ± 2.1 kcal/mol